Isomers, calculated energies in kcal/mol (gas phase, no zero-point energy; best shapes found; from a machine-learned potential)

C=C(C)C(=S)C(C)CO  0
CC(C)=C1SC1(C)CO  2 ± 1
C=C(CO)C(S)=C(C)C  3 ± 1

---

CC(N)C(=O)CF  0
CC(=N)C(O)CF  2 ± 1
C=C(N)C(O)CF  6 ± 1
CC(N)(O)/C=C/F  6 ± 1
C[C@@]1(N)O[C@@H]1CF  17 ± 1

---

C=C(C)CO[SiH2]c1cccs1  0
C=C(C)CO[SiH2]c1ccsc1  2 ± 1
CC1=CO[SiH2][C@@H]2SC=C[C@H]2C1  5 ± 1
C=C1CO[SiH2][C@@H]2SC=C[C@H]2C1  9 ± 1

---

C[C@H](C(=N)C(=N)F)[C@@H](C)S  0
CC(=S)[C@H](C)C(=N)[C@@H](N)F  1 ± 1
C[C@@H]1/C(=C(/N)F)NS[C@@H]1C  6 ± 1

---

CCC(C)C1=NCCS1  0
CC/C(C)=C1\NCCS1  11 ± 1
C/C=N\C(=S)C(C)CC  16 ± 1
CCC(C)C1=[NH+][CH-]CS1  45 ± 1
CCC(C)C#[N+]CC[S-]  74 ± 2

---

B/C(=C/F)C1=NC1O  0
B/C(=C/F)C1(O)C=N1  4 ± 1
B/C(=C1C=N\1)C(O)F  5 ± 1
BC(=C=CN=O)CF  38 ± 1
B/C(=C/F)C1=CN1O  60 ± 1